Lowest calculated barriers found (gas phase, electronic energies; products in contact; closed-shell steps only; from a machine-learned potential)

reactant: C[N+](C)=CC(N)[N+](=O)[O-]
product: C/N=C/C([NH2+]C)[N+](=O)[O-]
barrier: 2.69 ± 0.03 eV
reaction energy: 0.12 ± 0.03 eV

reactant: C[N+](C)=CC(N)[N+](=O)[O-]
product: C/N=C/C=[NH2+].CON=O
barrier: 3.06 ± 0.03 eV
reaction energy: 0.56 ± 0.03 eV

reactant: C[N+](C)=CC(N)[N+](=O)[O-]
product: C=[N+](C)C.N=C[N+](=O)[O-]
barrier: 3.62 ± 0.09 eV
reaction energy: 0.41 ± 0.03 eV

reactant: C[N+](C)=CC(N)[N+](=O)[O-]
product: C.C#[N+]C.N=C[N+](=O)[O-]
barrier: 4.78 ± 0.03 eV
reaction energy: 1.63 ± 0.03 eV